Isomers by computed energy, kcal/mol (electronic energies, gas phase; best shapes found; from a machine-learned potential, ±0.8 kcal/mol)

CCO[C@@H](C(C)=N)[C@@H](C)N  0
C=C(N)[C@H](OCC)[C@@H](C)N  3
C=C([NH3+])[C-](OCC)C(C)N  61

C[C@@]1(BC[C@@H](F)CO)C=NC1  0
OC[C@H](F)CB[C@@]12CN[C@@H]1C2  6
C=[NH+][C@@H]1C/C1=[BH-]/C[C@@H](F)CO  41
OC[C@H](F)CB[C@]12[CH-][C@H]1[NH2+]C2  62